Addition: 10 computed examples (gas phase, electronic energies; relative to separate molecules; closed-shell steps only; ±0.7 kcal/mol)

barrier, reaction energy in kcal/mol
CC(=O)O.NCN=C=O | C=C(O)O/C(O)=N\CN | 46.8 | 25.7
CNC.O=C=NCC(F)(F)F | CNCC(=O)NCC(F)(F)F | 68.5 | -24.6
C=P.O=C=NCCO | O=C(CP)/N=C/CO | 28.1 | -14.9
C1=CCC=C1.O=C=NCF | O=C(/N=C\F)C1C=CCC1 | 35.2 | -13.2
C=C1O[SiH2]1.CCCC(=O)F | CC/C=C(\F)OC1(C)O[SiH2]1 | 39.4 | 3.2
CC(=O)CN=C=O.c1c[nH]cn1 | C[C@](O)(CN=C=O)[C@@H]1N=C=CN1 | 88.5 | 61.7
CS(=O)(=O)CN=C=O.F | CS(=O)(=O)CNC(=O)F | 31.5 | -18.9
N#CCCN=C=O.c1cc[nH]c1 | N#CC/C=N/C(=O)C1CC=CN1 | 45.8 | 11.4
Cl.O=C=NCOC(F)(F)F | O/C(Cl)=N/COC(F)(F)F | 32.6 | 2.4
CS.NCCN=C=O | CS/C(O)=N\CCN | 42.3 | -4.5